Ring closure (ring of 5), calculated barrier and reaction energy (gas phase, no zero-point energy; from a machine-learned potential, ±3 kJ/mol)

barrier, reaction energy in kJ/mol
C=C=C(C)[C@@H](N)[C@H](C)N>>C=C1[NH2+][C@@H](C)[C@H](N)[C-]1C  137  92
C=C(C[C@@]1(C)N[C@H]1O)N=O>>CC12C/C(=N/[O-])C[NH+]1C2O  139  70
C=NC(=S)C(=S)NO>>O[NH+]1CN=C([S-])C1=S  142  117
C=NSC1=CC(C)(O)CC1=C>>C=C1C[C@@](C)(O)[C@H]2CN=[S+][C-]12  173  41
C=C(CC)C(=C=N)CF>>CCC1=C(CF)[C]NC1  185  44
CC(=C=N)/C(Br)=C(\C)C(C)C>>CC1=C(Br)C(C)(C(C)C)N[C]1  187  24